Calculated barriers (gas phase, no zero-point energy; relative to separate molecules)

# C=C(C)C(Cl)=C=CC

| product | barrier (kcal/mol) |
|---|---|
| CC#CC(Cl)=C(C)C | 47.7 ± 0.6 |
| C=C/C=C(/Cl)C(=C)C | 71.5 ± 0.6 |
| C=C=C.CCC#CCl | 80.5 ± 0.6 |
| C#CC.CCC#CCl | 81.2 ± 0.6 |

* * *

# CC(=N)NS.NC1=CC(Br)C1

| product | barrier (kcal/mol) |
|---|---|
| CC(=N)NS[C@]1(N)C[C@@H](Br)C1 | 26.1 ± 0.8 |
| C/C(=N/S)N[C@]1(N)C[C@@H](Br)C1 | 31.7 ± 0.8 |
| C[C@@](N)(NS)NC1=C[C@@H](Br)C1 | 33.6 ± 0.8 |
| C[C@@](N)(NS)[C@H]1C(N)=C[C@@H]1Br | 39.2 ± 0.8 |

* * *

# C[C@@]12C=C(NN)[C@@H]1C2

| product | barrier (kcal/mol) |
|---|---|
| CC1=CC(NN)=CC1 | 28.6 ± 2.1 |
| C=C1C(C)=CC1NN | 60.3 ± 0.6 |
| C=C1CC=C(NN)C1 | 66.9 ± 0.6 |